Easiest reactions found, calculated (gas phase, electronic energies; reactants and products apart; closed-shell steps only)

From CPC1C=C1C
- C=P.CC1=CC1: barrier 1.85 ± 0.02 eV, energy change +1.31 ± 0.02 eV
- C=P.CC1C=C1: barrier 2.11 ± 0.02 eV, energy change +1.45 ± 0.02 eV

---

From C=C1CC1=N.CCc1ccn(Cl)n1
- CCC1=C[C@@H]2N(Cl)N1C[C@@]21CC1=N: barrier 1.11 ± 0.04 eV, energy change -0.23 ± 0.04 eV
- NC1=C(CCCc2ccn(Cl)n2)C1: barrier 2.43 ± 0.04 eV, energy change -1.01 ± 0.04 eV
- CCc1cc(CC2CC2=N)n(Cl)n1: barrier 3.82 ± 0.04 eV, energy change -1.60 ± 0.04 eV

---

From CC[C@@H](O)[C@H](O)C(C)C
- C/C=C/C(O)C(C)C.O: barrier 3.04 ± 0.02 eV, energy change +0.60 ± 0.02 eV
- CC/C=C(/O)C(C)C.O: barrier 3.29 ± 0.02 eV, energy change +0.48 ± 0.02 eV
- CC/C(O)=C\C(C)C.O: barrier 3.33 ± 0.02 eV, energy change +0.53 ± 0.02 eV
- CC.CC(C)C(O)C=O: barrier 3.89 ± 0.02 eV, energy change +0.56 ± 0.02 eV
- CC(C)CO.CCC=O: barrier 4.37 ± 0.02 eV, energy change +0.72 ± 0.02 eV

---

From CC1=C(Br)OCCC1C
- C/C=C(\C)C(=O)Br.C=C: barrier 1.92 ± 0.03 eV, energy change +0.73 ± 0.03 eV
- C/C=C(/C)C(=O)Br.C=C: barrier 2.07 ± 0.03 eV, energy change +0.84 ± 0.03 eV
- C[C@@H]1CC[C@]1(C)C(=O)Br: barrier 2.52 ± 0.09 eV, energy change -0.22 ± 0.03 eV
- C=C[C@@H](C)[C@H](C)C(=O)Br: barrier 2.63 ± 0.03 eV, energy change -0.23 ± 0.03 eV
- C=C[C@@H](C)[C@@H](C)C(=O)Br: barrier 2.69 ± 0.03 eV, energy change -0.22 ± 0.03 eV
- C/C(=C\Br)C(C)CC=O: barrier 4.63 ± 0.03 eV, energy change +0.22 ± 0.03 eV

---

From OC1(O)SCC(F)C1(F)F
- O=C(O)C(F)(F)C(F)CS: barrier 1.67 ± 0.03 eV, energy change -0.14 ± 0.03 eV
- O.O=C1SCC(F)C1(F)F: barrier 1.94 ± 0.03 eV, energy change +0.17 ± 0.03 eV
- F.OC1(O)SC=CC1(F)F: barrier 3.04 ± 0.03 eV, energy change +0.45 ± 0.03 eV
- OC1(O)SC(CF)C1(F)F: barrier 3.29 ± 0.03 eV, energy change +0.47 ± 0.03 eV
- F.OC1(O)SCC(F)=C1F: barrier 3.38 ± 0.03 eV, energy change +0.99 ± 0.03 eV

---

From C=C1C(=C=S)CC1(C)C=O
- C=C(C#[S+])C(=C)/C(C)=C/[O-]: barrier 1.68 ± 0.09 eV, energy change +1.32 ± 0.09 eV
- CC1=C(C)C(=C=S)C1.[C-]#[O+]: barrier 2.08 ± 0.03 eV, energy change +0.01 ± 0.03 eV
- C=C=C1CC(C)=COC1=S: barrier 2.40 ± 0.09 eV, energy change -0.26 ± 0.03 eV
- C#CC(=C=S)C/C(C)=C/O: barrier 2.56 ± 0.03 eV, energy change +0.78 ± 0.03 eV
- C[C@@]12CC3=C1CO[C@@H]2C3=S: barrier 3.34 ± 0.03 eV, energy change +2.81 ± 0.03 eV
- C=C1C(=C=S)C=C1C.C=O: barrier 3.44 ± 0.03 eV, energy change +1.46 ± 0.03 eV
- C[C@@]12C[C@]1(C=O)CC2=C=S: barrier 3.48 ± 0.09 eV, energy change +0.28 ± 0.03 eV

---

From C=C(CC)SNCC
- CC=N.CCC(C)=S: barrier 1.80 ± 0.02 eV, energy change +0.17 ± 0.02 eV
- CCNCC(=S)CC: barrier 2.63 ± 0.09 eV, energy change -0.21 ± 0.02 eV
- CCN=S=C(C)CC: barrier 3.17 ± 0.02 eV, energy change +0.76 ± 0.02 eV

---

From C=CC#CN=N
- C1=C=NNCC=1: barrier 2.18 ± 0.02 eV, energy change +1.46 ± 0.02 eV
- C=C=C=C=NN: barrier 3.51 ± 0.02 eV, energy change +0.21 ± 0.02 eV